Computed reactant, transition state and product (gas phase, electronic energies; machine-learned potential, ±0.7 kcal/mol)

C=COCC1(NC)CS1 → C=CO/C=C(/CS)NC

20
reactant, positions in Å
C 1.85 -2.38 1.74
C 0.64 -2.42 1.18
O -0.04 -1.41 0.58
C 0.65 -0.17 0.53
C -0.22 0.81 -0.20
N -0.39 0.50 -1.56
C -1.20 1.38 -2.38
C -1.28 1.47 0.57
S 0.15 2.58 0.37
H 2.45 -1.49 1.78
H 2.24 -3.28 2.17
H 0.05 -3.33 1.16
H 0.84 0.19 1.54
H 1.60 -0.29 0.02
H 0.51 0.32 -1.99
H -2.25 1.27 -2.12
H -1.09 1.07 -3.42
H -0.92 2.43 -2.28
H -1.45 1.12 1.57
H -2.17 1.78 0.04

20
transition state, 34.5 kcal/mol above the reactant
C 2.76 -1.69 1.11
C 1.79 -2.15 0.32
O 0.64 -1.50 -0.02
C 0.45 -0.25 0.59
C -0.63 0.46 0.01
N -1.34 -0.06 -0.96
C -2.28 0.65 -1.80
C -0.76 1.89 0.43
S 0.82 2.46 1.12
H 2.75 -0.71 1.56
H 3.61 -2.32 1.29
H 1.82 -3.12 -0.14
H 0.47 -0.29 1.68
H 1.22 0.86 0.59
H -1.16 -1.04 -1.15
H -3.13 1.00 -1.22
H -2.63 -0.03 -2.57
H -1.80 1.51 -2.28
H -1.55 1.97 1.19
H -1.08 2.49 -0.43

20
product, +2.9 kcal/mol relative to the reactant
C 2.75 -1.73 0.41
C 1.57 -2.35 0.28
O 0.33 -1.78 0.34
C 0.27 -0.47 0.75
C -0.68 0.32 0.23
N -1.60 -0.17 -0.69
C -1.94 0.65 -1.85
C -0.90 1.74 0.68
S 0.23 2.39 1.93
H 2.84 -0.66 0.55
H 3.64 -2.32 0.35
H 1.49 -3.41 0.11
H 0.91 -0.18 1.57
H 1.32 2.41 1.15
H -1.35 -1.11 -0.96
H -2.48 1.54 -1.53
H -2.61 0.08 -2.49
H -1.07 0.96 -2.43
H -1.89 1.83 1.11
H -0.87 2.41 -0.18

Changing bonds at start, saddle and product (Å; atoms numbered as listed): C4–H14 1.10, 1.35, 3.09; C5–S9 1.90, 2.71, 2.82; S9–H14 3.25, 1.74, 1.34